[3,3] sigmatropic shift, calculated barrier and reaction energy (gas phase, electronic energies; closed-shell steps only)

barrier, reaction energy in eV
C/N=C1/C=CCO1>>C=CC1C(=O)N1C  2.47 ± 0.02  +1.32 ± 0.02
C=C1CC(C)(F)C(=S)O1>>C=C1CS/C(=C(/C)F)O1  3.11 ± 0.09  +0.63 ± 0.03
C=C1NCC=C(F)O1>>C=CC1(F)CC(=N)O1  2.34 ± 0.02  -0.13 ± 0.02
C=C(C)OC1(C)C=C1C(C)C>>CC(=O)CC1C(C)=C1C(C)C  1.20 ± 0.02  -0.74 ± 0.02
C1=CCNC=NC1>>C=CC1CN1C=N  1.80 ± 0.02  +0.95 ± 0.02
C#CCCP(=O)(O)O>>C=C=COP(=C)(O)O  3.16 ± 0.02  +2.38 ± 0.02
BrC1=CCC=NOC1>>C=C(Br)[C@H]1C[C@H]1N=O  1.77 ± 0.02  +1.10 ± 0.02
C=C(C)OC1(C)C=C1C(C)C>>CC(=O)CC1(C(C)C)C=C1C  1.30 ± 0.02  -0.59 ± 0.02
C=C1OCC(=N)C(F)S1>>F/C=C1/COC(=S)CN1  1.77 ± 0.03  -0.18 ± 0.03
C=C1CC(=N)C[Si]1(C)C>>C=C1CC(=[Si](C)C)CN1  3.71 ± 0.03  +1.61 ± 0.03
C=C1OCC(=N)C(F)S1>>C=C1NCC(=O)SC1F  1.78 ± 0.03  -0.71 ± 0.03
C=C(C)NC(/C=C/C)C[SiH2]C>>C[SiH2]C/C=C/C(C)CC(C)=N  1.68 ± 0.03  -0.36 ± 0.03